Isomers by computed energy, kcal/mol (gas phase, electronic energies; best shapes found; ±0.6 kcal/mol)

C/C(CNC=N)=C(/S)PO  0.0
CC(C=N)(CN)C(=S)PO  2.2
C[C@]1(C(=S)PO)CN[C@H]1N  8.6
C[C@]1(/C(S)=P\O)CN[C@H]1N  9.1
C=NC(N)/C(C)=C(\S)PO  13.7

C/C=C(/C)NCC(N)=O  0.0
CC1=NC[C@H](N)O[C@@H]1C  9.9
C[C@H]1O[C@@H]2CN[C@@]1(C)N2  11.6
C=C1NC[C@H](N)O[C@@H]1C  15.9
C=C(NCC=O)C(C)N  25.1
C=C1[NH2+]C[C-](N)OC1C  94.3

C=Cc1ccc(S)cc1  0.0
C=CC1=CCC(=S)C=C1  22.9
SC1=CC2CC=C2C=C1  44.1

C/C=C/c1ccc(C(C)=O)cc1  0.0
C=CCc1ccc(C(C)=O)cc1  4.7
CC(=O)C1=C[C@H]2C3=C[C@@H]1C[C@@H]2C3  65.4
CC(=O)[C@@]12C=C[C@]3(C=C1)C[C@H]3C2  70.6

CC(=O)Nc1ccc(C(C)=O)cc1  0.0
CC(=O)Nc1ccc(C2CO2)cc1  30.7
CC(=O)/N=C1\C=CC(C2CO2)=CC1  64.2

CC(N)C/C=N/O  0.0
CC(N)/C=C/NO  14.3
CC(N)CCN=O  15.6
C[C@H]1C[C@H](NO)N1  17.8